Computed reactions and barriers (electronic energies, gas phase; products apart; machine-learned potential, ±0.6 kcal/mol)

CC[C:1]1=[N:2][CH2:3]C=C(C)[CH2:4]1 → CC(C=[CH2:3])=[CH2:4].CC[C:1]#[N:2] (retro-[4+2] cycloaddition): broken C1-C4, N2-C3; activation energy 53 kcal/mol; energy change 22 kcal/mol

CCC1=[N:1][CH2:2]C=C(C)C1 → CCC1=[NH+:1][CH-:2]C=C(C)C1 ([1,2] hydrogen shift): broken C2-H3; formed N1-H3; activation energy 67 kcal/mol; energy change 26 kcal/mol

CC1=CC[N:2]=C([CH2:1]C)C1 → CC1=CC[NH:2]/C(=[CH:1]/C)C1 ([1,3] hydrogen shift): broken C1-H3; formed N2-H3; activation energy 67 kcal/mol; energy change 8 kcal/mol

CC[C:1]1=[N:2]C[CH:3]=C(C)[CH2:4]1 → CC[C@@H:1]1[N:2]2C[C@@H:3]2C(C)=[CH:4]1 (rearrangement): broken C4-H5; formed C1-H5, N2-C3; activation energy 70 kcal/mol; energy change 24 kcal/mol

CC[C:1]1=[N:2]C[CH:3]=C([CH3:4])C1 → CC[C@H:1]1CC(=[CH2:4])[C@H:3]2C[N:2]12 (rearrangement): broken C4-H5; formed C1-H5, N2-C3; activation energy 88 kcal/mol; energy change 25 kcal/mol